Computed reactions, easiest found (electronic energies, gas phase; reactants and products apart; closed-shell steps only)

C=C1O/C1=C/S.N#C[C@]12C[C@H]1S2
  C=C1O[C@]1(C=S)C(=N)[C@]12C[C@H]1S2   activation energy 23.1 ± 0.8 kcal/mol, reaction energy -18.8 ± 0.8 kcal/mol  (addition)
  C=C1O/C1=C/SC(=N)[C@]12C[C@H]1S2   activation energy 44.0 ± 0.8 kcal/mol, reaction energy -11.5 ± 0.8 kcal/mol  (addition)

---

NC(CCS)C(=O)COC=S
  C=C(O)C(N)CCS.O=C=S   activation energy 59.9 ± 0.8 kcal/mol, reaction energy -18.1 ± 0.8 kcal/mol
  N/C(CCS)=C(/O)COC=S   activation energy 69.6 ± 0.8 kcal/mol, reaction energy 2.7 ± 0.8 kcal/mol  ([1,3] hydrogen shift)
  C=CC(N)C(=O)COC=S.S   activation energy 74.6 ± 0.8 kcal/mol, reaction energy 20.5 ± 0.8 kcal/mol  (loss of hydrogen sulfide)
  N/C=C/CS.O[C]COC=S   activation energy 77.1 ± 0.8 kcal/mol, reaction energy 74.0 ± 0.8 kcal/mol
  C=S.CC(N)C(=O)COC=S   activation energy 92.7 ± 0.8 kcal/mol, reaction energy 26.0 ± 0.8 kcal/mol

---

CC1(C)C[C@H](N)[C@H]1Cl
  CC1(C)C=C(N)C1.Cl   activation energy 59.9 ± 0.6 kcal/mol, reaction energy 19.4 ± 0.6 kcal/mol  (loss of hydrogen chloride)
  CC1(C)CC([NH3+])[C-]1Cl   activation energy 69.2 ± 0.6 kcal/mol, reaction energy 66.0 ± 0.6 kcal/mol  ([1,3] hydrogen shift)
  CC(C)(C)C(Cl)C=N   activation energy 90.5 ± 0.6 kcal/mol, reaction energy -3.8 ± 0.6 kcal/mol
  CC(C)(CCl)CC=N   activation energy 90.6 ± 0.6 kcal/mol, reaction energy -3.2 ± 0.6 kcal/mol

---

CCCC(C)C#CCO
  C=CC.CC=C=CCO   activation energy 59.8 ± 0.4 kcal/mol, reaction energy 23.4 ± 0.4 kcal/mol  (loss of propene)
  CCCC(C)/C=C1\CO1   activation energy 78.3 ± 0.4 kcal/mol, reaction energy 6.6 ± 0.4 kcal/mol
  C#CC(C)CCC.C=O   activation energy 88.0 ± 0.4 kcal/mol, reaction energy 19.5 ± 0.4 kcal/mol  (loss of formaldehyde)

---

C[C@H](F)O[C@](O)(Cl)SC=C=O
  CC(F)OC(=O)SC=C=O.Cl   activation energy 18.4 ± 0.8 kcal/mol, reaction energy -7.9 ± 0.8 kcal/mol  (loss of hydrogen chloride)
  CC(F)OC(=O)SCC(=O)Cl   activation energy 28.9 ± 0.8 kcal/mol, reaction energy -33.8 ± 0.8 kcal/mol
  C[C@H](F)O[C@@]1(Cl)OC(O)=CS1   activation energy 53.7 ± 0.8 kcal/mol, reaction energy -1.3 ± 0.8 kcal/mol

---

C#C/C(S)=N/C.FC#CC(F)P
  C/N=C(S)/C=C/C(F)=C=C(F)P   activation energy 21.9 ± 0.8 kcal/mol, reaction energy -62.8 ± 0.8 kcal/mol  (addition)
  CN1C(S)=C=CC(C(F)P)=C1F   activation energy 27.8 ± 0.8 kcal/mol, reaction energy -61.8 ± 0.8 kcal/mol  ([4+2] cycloaddition)